Calculated start, saddle point and product (gas phase, electronic energies; machine-learned potential, ±3 kJ/mol)

C[C@@H](F)[C@](C)(O)C=O → C[C@@H](F)[C@]1(C)O[C@@H]1O

Start (Å)
C -1.16 -0.46 1.44
C -1.10 -0.22 -0.05
F -1.92 0.87 -0.34
C 0.29 0.09 -0.63
C 0.85 1.41 -0.12
O 0.18 0.14 -2.03
C 1.24 -1.03 -0.25
O 1.70 -1.78 -1.08
H -0.77 0.39 2.00
H -2.20 -0.61 1.73
H -0.61 -1.36 1.71
H -1.50 -1.07 -0.60
H 0.98 1.40 0.96
H 1.81 1.59 -0.59
H 0.17 2.21 -0.39
H 0.67 -0.62 -2.38
H 1.52 -1.11 0.81

Saddle point (Å), 238 kJ/mol above the start
C -1.23 -0.53 1.34
C -1.09 -0.18 -0.12
F -1.94 0.88 -0.41
C 0.33 0.22 -0.56
C 0.78 1.53 0.05
O 0.52 0.16 -1.94
C 1.32 -0.86 -0.39
O 1.17 -1.92 -1.09
H -0.96 0.31 1.97
H -2.26 -0.80 1.55
H -0.59 -1.38 1.59
H -1.41 -1.01 -0.75
H 0.78 1.50 1.14
H 1.78 1.76 -0.30
H 0.11 2.32 -0.28
H 0.59 -1.41 -1.82
H 2.23 -0.80 0.21

Product (Å), 62 kJ/mol from the start
C -1.31 -0.57 1.25
C -1.06 -0.09 -0.16
F -1.89 1.00 -0.41
C 0.36 0.33 -0.39
C 0.82 1.59 0.27
O 0.82 0.18 -1.77
C 1.34 -0.69 -0.79
O 1.04 -2.03 -0.93
H -1.10 0.21 1.97
H -2.35 -0.87 1.36
H -0.68 -1.43 1.46
H -1.34 -0.85 -0.88
H 0.71 1.53 1.35
H 1.87 1.77 0.03
H 0.23 2.43 -0.08
H 0.31 -2.11 -1.55
H 2.38 -0.56 -0.54

Changing bonds at start, saddle and product (Å; atoms numbered as listed): O6–H16 0.97, 1.58, 2.35; O6–C7 2.38, 2.03, 1.40; O8–H16 2.02, 1.07, 0.96


O=S([O-])Cc1ccccc1 → [O-]/S(O)=C\c1ccccc1 ([1,3] hydrogen shift)

Start (Å)
C -1.62 -0.03 0.82
S -1.25 0.47 2.60
O -0.38 -0.67 3.02
O -2.62 0.39 3.16
C -0.43 -0.02 -0.07
C 0.59 -0.96 0.09
C 1.73 -0.93 -0.70
C 1.88 0.06 -1.68
C 0.88 1.01 -1.84
C -0.26 0.97 -1.04
H -2.40 0.65 0.47
H -2.04 -1.03 0.97
H 0.48 -1.70 0.88
H 2.50 -1.66 -0.56
H 2.77 0.09 -2.30
H 0.98 1.79 -2.58
H -1.03 1.72 -1.17

Saddle point (Å), 174 kJ/mol above the start
C -1.47 0.36 0.92
S -1.34 0.33 2.72
O -0.24 -0.60 3.08
O -2.74 -0.44 2.70
C -0.32 0.19 0.03
C 0.70 -0.75 0.26
C 1.74 -0.92 -0.64
C 1.81 -0.18 -1.82
C 0.80 0.75 -2.07
C -0.23 0.94 -1.16
H -2.05 1.26 0.67
H -2.50 -0.51 1.50
H 0.65 -1.34 1.17
H 2.51 -1.65 -0.42
H 2.62 -0.32 -2.52
H 0.83 1.34 -2.98
H -1.00 1.68 -1.37

Product (Å), 115 kJ/mol from the start
C -1.02 1.03 1.20
S -1.41 0.29 2.64
O -0.25 -0.45 3.20
O -2.43 -1.07 2.28
C -0.18 0.55 0.14
C 0.68 -0.57 0.27
C 1.45 -1.00 -0.80
C 1.42 -0.35 -2.04
C 0.60 0.76 -2.17
C -0.18 1.20 -1.11
H -1.70 1.85 0.99
H -1.79 -1.78 2.14
H 0.74 -1.07 1.22
H 2.10 -1.87 -0.67
H 2.03 -0.70 -2.86
H 0.55 1.29 -3.12
H -0.84 2.05 -1.25

Changing bonds at start, saddle and product (Å; atoms numbered as listed): C1–H12 1.09, 1.47, 3.06; O4–H12 2.68, 1.22, 0.97